Substitution at oxygen: 6 computed examples (gas phase, electronic energies; reactants and products apart; closed-shell steps only)

(barrier, reaction energy; kcal/mol)
C=[N+](C)[O-].CC(=O)O/C=C\CCl | C/C(O/C=C\CCl)=[O+]/[O-].C=NC | 81 ± 1 | +74 ± 1
CP(C)C.O=[N+]([O-])/C=C/CCl | CP(C)(C)=O.O=N/C=C/CCl | 30 ± 2 | -44 ± 1
C=[O+][O-].CP(C)/C=C/CCl | C=O.CP(C)(=O)/C=C/CCl | 8 ± 1 | -127 ± 1
C#N.O=[N+]([O-])/C=C/CCl | C#[N+][O-].O=N/C=C/CCl | 93 ± 1 | +42 ± 1
C=CCCl.C=[O+][O-] | C=CC[Cl+][O-].C=O | 20 ± 1 | -9 ± 1
C=[O+][O-].N/C=C/CCl | C=O.N/C=C/C[Cl+][O-] | 19 ± 1 | -11 ± 1